Ring closure (ring of 4): 10 computed examples (electronic energies, gas phase; closed-shell steps only)

(barrier, reaction energy; eV)
BC(=C\F)/C(F)=C/N=C=S>>BC1=C(F)[C@H](N=C=S)[C@H]1F  1.37 ± 0.03  0.34 ± 0.03
C/C=C(C)/C(Cl)=C(\C)N>>CC1=C(Cl)[C@](C)(N)[C@H]1C  1.53 ± 0.03  0.32 ± 0.03
C=NC(=C)OOC>>COOC1=NCC1  1.55 ± 0.02  -0.07 ± 0.02
OC(O)=CC=S>>OC1(O)C=CS1  1.59 ± 0.02  1.11 ± 0.02
C/C=C(\C)C(CCl)=C(C)C>>CC1=C(CCl)C(C)(C)C1C  1.68 ± 0.03  0.11 ± 0.03
C=C(C)/C(F)=C(/F)C#CBr>>CC1=C(F)C(F)(C#CBr)C1  1.70 ± 0.03  0.21 ± 0.03
C=C=C(C)C(N)CCl>>C=C1[NH2+]C(CCl)[C-]1C  2.04 ± 0.02  1.85 ± 0.03
C=C/C(C)=C(/C)OC>>COC1(C)CC=C1C  2.29 ± 0.01  0.34 ± 0.01
CC(C)=NC1=COC1>>CC1(C)N=C2COC21  2.37 ± 0.03  1.43 ± 0.02
C=C(C)/C(O)=N\N>>CC1=C(O)N(N)C1  2.88 ± 0.02  1.00 ± 0.02